Calculated reactions, lowest barriers found (electronic energies, gas phase; reactants and products apart)

Start: CBC.Oc1ccccn1

| product | barrier (kcal/mol) | reaction energy (kcal/mol) |
|---|---|---|
| CB(C)Oc1ccccn1.[H][H] | 17.4 ± 0.7 | -24.8 ± 0.7 |
| C.CBOc1ccccn1 | 26.6 ± 0.7 | -28.3 ± 0.7 |
| CB(C)C1C=CCN=C1O | 31.5 ± 0.7 | -5.8 ± 0.7 |
| CB(C)[C@H]1C=C[C@H](O)N=C1 | 32.7 ± 0.8 | 7.1 ± 0.7 |
| CB(C)C1C=CCC(O)=N1 | 40.0 ± 0.7 | -4.7 ± 0.7 |

---

Start: C=COC.NCc1ccccn1

| product | barrier (kcal/mol) | reaction energy (kcal/mol) |
|---|---|---|
| CO[C@H]1C[C@H]2C=C[C@@H]1N=C2CN | 32.5 ± 0.8 | -4.5 ± 0.8 |
| CO[C@H]1C[C@H]2C=C[C@@H]1C(CN)=N2 | 33.9 ± 0.9 | -4.4 ± 0.8 |
| CO[C@H]1CN2C=C[C@H]1C=C2CN | 49.0 ± 0.9 | 16.1 ± 0.9 |
| CO[C@H]1CN2C=C[C@@H]1C=C2CN | 50.8 ± 0.9 | 19.2 ± 0.9 |
| C=COCC1C=CCC(CN)=N1 | 69.0 ± 0.9 | 6.5 ± 0.8 |
| C=COCC1(CN)C=CCC=N1 | 72.5 ± 0.9 | 6.8 ± 0.8 |

---

Start: C/C(=N/CF)C1CNC1

| product | barrier (kcal/mol) | reaction energy (kcal/mol) |
|---|---|---|
| C=[NH+]C/C=C(\C)[N-]CF | 46.0 ± 2.1 | 37.5 ± 0.6 |
| CNC/C=C(C)/N=C\F | 60.8 ± 0.6 | -8.0 ± 0.6 |
| CNC/C=C(C)/N=C/F | 63.0 ± 0.6 | -8.2 ± 0.6 |
| C=C(NCF)C1CNC1 | 66.5 ± 0.6 | -0.7 ± 0.6 |
| C.FCN=C=C1CNC1 | 99.6 ± 0.6 | 33.4 ± 0.6 |

---

Start: C=C(N)C#CCl.P[C@H]1N2C[C@@]12Br

| product | barrier (kcal/mol) | reaction energy (kcal/mol) |
|---|---|---|
| NC(=C=CCl)CP[C@H]1N2C[C@@]12Br | 28.6 ± 2.2 | -33.7 ± 0.8 |

---

Start: C=CC=C.Fc1ccccn1

| product | barrier (kcal/mol) | reaction energy (kcal/mol) |
|---|---|---|
| C=C[C@H]1C[C@H]2C=C[C@@H]1C(F)=N2 | 29.6 ± 0.8 | -3.0 ± 0.8 |
| C=C[C@H]1C[C@@H]2C=C[C@H]1N=C2F | 30.9 ± 0.8 | -2.8 ± 0.8 |
| FC1=C[C@H]2CC=CC[C@H]2C=N1 | 38.2 ± 0.8 | -7.5 ± 0.8 |
| FC1=CC=CC2CC=CCN12 | 41.0 ± 0.8 | -1.4 ± 0.8 |
| C=C[C@H]1C[C@@H]2C=CN1C(F)=C2 | 45.2 ± 0.8 | 21.4 ± 0.8 |
| C=C[C@H]1CN2C=C[C@@H]1C=C2F | 48.4 ± 0.8 | 21.3 ± 0.8 |

---

Start: CCC(C)/C=C/COC

| product | barrier (kcal/mol) | reaction energy (kcal/mol) |
|---|---|---|
| C=CCC(C)CC.C=O | 49.6 ± 0.4 | 10.6 ± 0.4 |
| C/C=C/CCOC.C=C | 61.5 ± 0.4 | 26.0 ± 0.4 |
| C/C=C/C(C)CC.C=O | 89.0 ± 2.0 | 8.6 ± 0.4 |

---

Start: C#N.Cc1ccc(-c2ccccn2)cc1

| product | barrier (kcal/mol) | reaction energy (kcal/mol) |
|---|---|---|
| CC1=C[C@H]2C=N[C@@H]1C=C2c1ccccn1 | 43.9 ± 1.1 | 19.9 ± 1.1 |
| C[C@@]12C=C[C@@](c3ccccn3)(C=C1)N=C2 | 45.2 ± 1.1 | 23.7 ± 1.1 |

---

Start: N/C=C(\O)C(F)Cl

| product | barrier (kcal/mol) | reaction energy (kcal/mol) |
|---|---|---|
| F.[NH2+]=C/C([O-])=C/Cl | 39.6 ± 0.6 | 22.3 ± 0.5 |
| N=CC(=O)C(F)Cl.[H][H] | 77.3 ± 0.5 | 33.2 ± 0.5 |